Isomers by computed energy, eV (gas phase, electronic energies; best shapes found; ±0.02 eV)

| isomer | energy |
|---|---|
| C1SCC2=C1[SiH2]P2 | 0.00 |
| C=C=C1CSP[SiH2]1 | 0.22 |
| C#CC(=P)CS[SiH3] | 1.48 |
| C=C=C1C[SH+][SiH-]P1 | 1.79 |
| C#CC1(CS)[SiH2]P1 | 1.81 |
| SCC1=C=C[SiH2]P1 | 1.98 |
| SCC1=C=CP[SiH2]1 | 2.03 |

| isomer | energy |
|---|---|
| C=C/C(CCN)=N\C | 0.00 |
| C=CC1(NC)CCN1 | 0.58 |
| CN[C@@]12CCN1[C@H]2C | 0.86 |

| isomer | energy |
|---|---|
| C[C@@]1(F)CCN[C@@H]1CN | 0.00 |
| CC(F)(CC=N)CCN | 0.34 |
| CC(F)(/C=C/N)CCN | 0.38 |

| isomer | energy |
|---|---|
| O=C1C[C@@H]2CN[C@@H](Cl)[C@H]1C2 | 0.00 |
| O=C1CC2CN(C2)C(Cl)C1 | 1.50 |
| CNC/C=C\C(=O)/C=C/Cl | 1.93 |
| O=C(/C=C/Cl)CC1CNC1 | 2.03 |
| OC(=C\C1CNC1)/C=C/Cl | 2.41 |

| isomer | energy |
|---|---|
| C[C@@H]1CO[C@H]([C@H](O)C=O)C1 | 0.00 |
| C[C@H](C=O)CC[C@H](O)C=O | 0.04 |
| C=C(C)C[C@H](O)[C@H](O)C=O | 0.37 |
| C[C@@H](/C=C/[C@H](O)C=O)CO | 0.55 |
| C[C@@H]1CO[C@H]([C@@H]2O[C@H]2O)C1 | 0.82 |

| isomer | energy |
|---|---|
| CC(=O)CC(=O)C(O)C(N)=O | 0.00 |
| NC(=O)C(O)C(=O)CCC=O | 0.29 |
| NC(=O)C(O)C(=O)/C=C\CO | 0.80 |
| NC(=O)[C@@H](O)C(=O)C[C@@H]1CO1 | 1.27 |
| NC(=O)/C(O)=C(\O)CC1CO1 | 1.42 |
| N=C(O)[C@@H](O)C(=O)C[C@@H]1CO1 | 2.09 |